Easiest reactions found, calculated (gas phase, electronic energies; relative to separate molecules; ±0.7 kcal/mol)

reaction, barrier, reaction energy (kcal/mol)
C=C1CPN1C.C=C1OP1 -> CN1[PH]2=CC12CCC1OP1 | 39.0 | -26.3